Addition, calculated barrier and reaction energy (gas phase, no zero-point energy; relative to separate molecules; closed-shell steps only; from a machine-learned potential)

(barrier, reaction energy; kcal/mol)
- CBC.Cc1ccc(CCl)cc1 → CB(C)[C@@]1(C)C=C[C@H](CCl)C=C1: 42.9 ± 0.9, 3.7 ± 0.9
- COC(=O)CCl.S → COC(CCl)OS: 98.7 ± 0.5, 24.7 ± 0.5
- CC(=O)O.OCCCl → CC(O)(O)OCCCl: 40.3 ± 0.6, 1.5 ± 0.6
- C=CC=C.ClCC1CC1 → C/C=C\CC(Cl)C1CC1: 51.8 ± 2.1, -23.5 ± 0.6
- NO.O=C(O)CCCl → NOC(O)(O)CCCl: 39.6 ± 0.6, -3.3 ± 0.6
- C=C/N=C(/C)F.SCC12CN1C2 → C/C(F)=N/C(C)SCC12CN1C2: 41.9 ± 2.2, -21.6 ± 0.8
- N#Cc1ccc(CCl)cc1.c1ccoc1 → N#C[C@@]1(c2ccco2)C=C[C@@H](CCl)C=C1: 61.2 ± 1.1, 13.4 ± 1.1
- C=C/C=C/OC.OCCCl → C/C=C\[C@H](OC)[C@H](O)CCl: 55.2 ± 2.1, -21.6 ± 0.7
- COc1ccc(CCl)cc1.O=CO → COC1=CCC(CCl)=CC1C(=O)O: 59.4 ± 0.9, 3.7 ± 0.9
- C=CO.FC(F)(F)CCl → OCCC(Cl)C(F)(F)F: 87.5 ± 0.7, -23.0 ± 0.6
- C=CO.OCCCl → OCCOCCCl: 63.2 ± 0.5, -11.6 ± 0.5
- CC(=O)OCCl.CO → CC(O)(CO)OCCl: 84.5 ± 0.6, -2.2 ± 0.6
- BO.ClCc1ccc(Cl)cc1 → OB[C@@]1(CCl)C=C[C@H](Cl)C=C1: 45.8 ± 0.8, 0.3 ± 0.8
- CC(C)=CC=O.OC1(F)C=NC1 → CC(C)[C@H](C=O)[C@H]1N=C[C@@]1(O)F: 34.4 ± 0.8, -19.8 ± 0.8
- C=[O+][O-].Cc1ccc(CCl)cc1 → Cc1ccc(C(Cl)COO)cc1: 23.4 ± 0.9, -51.9 ± 0.8
- CC(=O)O.N#CCCCl → C=C(O)OC(=N)CCCl: 45.0 ± 0.6, 18.7 ± 0.6
- C=C(NC)NC.CC(O)C(Br)Br → CNC(CC(Br)(Br)C(C)O)NC: 84.9 ± 0.9, -12.9 ± 0.8
- Br.COc1ccc(CCl)cc1 → CO[C@@H]1C=C[C@](Br)(CCl)C=C1: 41.4 ± 0.9, 18.3 ± 0.8
- C/C=C\OC#CN1OS1.S=C1N=CC=CS1 → C=C[C@H](OC#CN1OS1)[C@H]1C=NC(=S)SC1: 39.2 ± 1.1, -14.0 ± 1.1
- BO.C#CCCCl → BO/C=C/CCCl: 67.8 ± 0.5, -26.6 ± 0.5
- C=CC(=C)OC.CCl → CO/C(C)=C/CCCl: 56.7 ± 2.1, -22.9 ± 0.6
- C=CCCCl.C=CO → CC(CC=O)CCCl: 27.3 ± 0.6, -33.0 ± 0.6
- C#N.Cc1ccc(CCl)cc1 → CC1=CCC(CCl)=CC1C#N: 53.0 ± 0.8, 4.3 ± 0.8
- F.NC(=O)CCl → NC(O)(F)CCl: 27.9 ± 0.4, 1.5 ± 0.4
- BO.ClCc1ccco1 → BO[C@H]1C=CO[C@@H]1CCl: 53.7 ± 0.7, 2.4 ± 0.6